Loss of hydrogen fluoride, calculated (electronic energies, gas phase; reactants and products apart; closed-shell steps only; ±0.6 kcal/mol)

(reaction energy; kcal/mol)
C=CC1CON1F | C=CC1=NOC1.F | -35.1
CC/C(N)=C(\CC)CF | C=C(CC)C(=N)CC.F | 6.8
CCC1(F)CS1 | CCC1=CS1.F | 42.5
C=CC1(F)CN1.NC(O)C[SiH3] | C=CC1=NC1.F.NC(O)C[SiH3] | 16.1
CC1=C(Br)C(F)NCC1=S | CC1=C(Br)C=NCC1=S.F | 8.2
CC(CF)/N=C/CCO | C=C(C)/N=C/CCO.F | 11.7
OC1(F)CC/C(=N\S)C1 | F.O=C1CC/C(=N\S)C1 | 10.1
CC(C)(F)C#COCN | C=C(C)C#COCN.F | 13.4